Partners for COOC: lowest computed barriers found (electronic energies, gas phase; reactants and products apart; closed-shell steps only; machine-learned potential)

| partner | products | barrier (kcal/mol) | reaction energy (kcal/mol) |
|---|---|---|---|
| ozone | COOCOOO | 19.9 ± 2.0 | -48.7 ± 0.3 |
| methylborane | CBCOOC.[H][H] | 22.0 ± 0.4 | +1.1 ± 0.4 |
| formaldehyde oxide | C=O.COOCO | 24.7 ± 0.3 | -97.2 ± 0.3 |
| cyclopentadiene | C=O.COC1C=CCC1 | 28.5 ± 0.4 | -55.7 ± 0.4 |
| 1,3-butadiene | C/C=C\COC.C=O | 35.4 ± 2.0 | -56.0 ± 0.3 |
| imidazole | C=O.COC1C=NCN1 | 35.5 ± 2.1 | -34.4 ± 0.6 |
| dimethylborane | C.CBCOOC | 37.3 ± 0.5 | -2.4 ± 0.5 |
| acetic acid | C=O.CC(=O)O.CO | 38.1 ± 0.3 | -43.4 ± 0.3 |
| methyl azide | C=O.CN/N=N\OC | 41.1 ± 0.6 | -31.5 ± 0.6 |
| hydroxyborane | COOCBO.[H][H] | 42.7 ± 0.4 | +1.1 ± 0.4 |